Computed reactions, easiest found (gas phase, no zero-point energy; reactants and products apart; closed-shell steps only)

# C[C@@](O)(Cl)[C@](C)(N)[C@@H](N)S
- C[C@@](O)(Cl)[C@](C)(N)[C@@H]([NH3+])[S-]: reaction energy 0.67 ± 0.03 eV; Ea = 1.30 ± 0.03 eV  ([1,3] hydrogen shift)
- CC(=O)[C@](C)(N)[C@@H](N)S.Cl: reaction energy 0.46 ± 0.03 eV; Ea = 1.39 ± 0.03 eV  (loss of hydrogen chloride)
- C[C@@](O)(Cl)[C@](C)(N)C=N.S: reaction energy 0.74 ± 0.03 eV; Ea = 1.87 ± 0.03 eV  (loss of hydrogen sulfide)
- C[C@@H](N)C(=N)[C@](C)(O)Cl.S: reaction energy 0.59 ± 0.03 eV; Ea = 3.13 ± 0.03 eV  (loss of hydrogen sulfide)
- CC(=O)Cl.C[C@@H](N)[C@@H](N)S: reaction energy 0.39 ± 0.03 eV; Ea = 3.29 ± 0.03 eV

---

# COC#CN=C=O
- CC(=C=O)N=C=O: reaction energy -1.85 ± 0.02 eV; Ea = 2.33 ± 0.09 eV  ([1,3] shift of a group)
- O=C1N/C1=C1\CO1: reaction energy 1.29 ± 0.02 eV; Ea = 3.91 ± 0.02 eV

---

# C=C1N=COC=C=C1F
- C#CC1(F)C(=C)N1C=O: reaction energy 0.42 ± 0.03 eV; Ea = 1.59 ± 0.03 eV  ([3,3] sigmatropic shift)

---

# CC1=C(S)ON1.OCO/C=C/Br
- CC1=NO[C@@]1(S)[C@H](CBr)OCO: reaction energy -1.78 ± 0.04 eV; Ea = 1.00 ± 0.04 eV  (addition)
- C=C1NO[C@@]1(S)[C@@H](CBr)OCO: reaction energy -1.15 ± 0.04 eV; Ea = 1.60 ± 0.04 eV  (addition)

---

# CC#CC#CCCNO
- C=C=CC#CC.C=NO: reaction energy 0.81 ± 0.03 eV; Ea = 2.18 ± 0.03 eV
- CC#C/C=C1\CCNO1: reaction energy -0.98 ± 0.03 eV; Ea = 2.59 ± 0.03 eV
- CC#CC#CCC=N.O: reaction energy -1.05 ± 0.03 eV; Ea = 2.75 ± 0.03 eV  (loss of water)
- C=C=C=C=CCCNO: reaction energy 0.53 ± 0.03 eV; Ea = 3.63 ± 0.03 eV  ([1,5] hydrogen shift)

---

# CC(C)(O)CF
- CC1(C)CO1.F: reaction energy 1.07 ± 0.02 eV; Ea = 2.93 ± 0.02 eV  (loss of hydrogen fluoride)
- CCC(C)=O.F: reaction energy 0.01 ± 0.02 eV; Ea = 3.07 ± 0.02 eV  (loss of hydrogen fluoride)
- C=C(C)CF.O: reaction energy 0.76 ± 0.02 eV; Ea = 3.12 ± 0.02 eV  (loss of water)
- CC(C)=CF.O: reaction energy 0.65 ± 0.02 eV; Ea = 3.26 ± 0.02 eV  (loss of water)
- C.CC(=O)CF: reaction energy 0.51 ± 0.02 eV; Ea = 3.83 ± 0.02 eV  (loss of methane)
- CC1(O)CC1.F: reaction energy 1.01 ± 0.02 eV; Ea = 3.83 ± 0.02 eV  (loss of hydrogen fluoride)
- CC(C)=O.CF: reaction energy 0.60 ± 0.02 eV; Ea = 3.91 ± 0.02 eV  (loss of fluoromethane)